Computed reactant, transition state and product (gas phase, electronic energies; from a machine-learned potential, ±0.03 eV)

C=NC(=C)C(C)(C)N → C=C=NC.CC(C)=N

Reactant (Å):
C 0.31 -1.70 2.16
N -0.27 -0.70 1.64
C -0.35 -0.64 0.23
C -0.87 -1.66 -0.47
C 0.13 0.68 -0.34
C -0.75 1.81 0.19
C 0.12 0.68 -1.86
N 1.51 0.97 0.08
H 0.78 -2.49 1.56
H 0.35 -1.79 3.25
H -0.98 -1.60 -1.54
H -1.23 -2.54 0.03
H -0.39 2.76 -0.20
H -0.73 1.84 1.27
H -1.79 1.66 -0.13
H 0.49 1.64 -2.21
H 0.76 -0.11 -2.26
H -0.89 0.54 -2.24
H 1.56 0.98 1.10
H 2.13 0.23 -0.23

Transition state (Å), 2.55 eV above it:
C 0.74 -1.06 2.05
N -0.52 -0.88 1.57
C -0.81 -1.02 0.35
C -1.45 -1.66 -0.62
C 0.33 0.82 -0.34
C -0.62 1.84 0.22
C 0.29 0.56 -1.82
N 1.48 0.66 0.31
H 1.33 -1.88 1.63
H 0.85 -0.89 3.11
H -1.52 -1.29 -1.62
H -1.94 -2.60 -0.38
H -0.32 2.83 -0.15
H -0.57 1.84 1.30
H -1.64 1.64 -0.10
H 0.78 1.39 -2.33
H 0.79 -0.36 -2.08
H -0.74 0.52 -2.18
H 1.30 0.02 1.37
H 2.13 0.09 -0.23

Product (Å), at 0.78 eV:
C 0.02 -1.17 2.07
N -0.94 -0.95 0.99
C -1.08 -1.75 0.07
C -1.29 -2.54 -0.96
C 0.84 1.34 -0.40
C 0.09 2.25 0.52
C 0.20 1.10 -1.75
N 1.93 0.81 -0.01
H 0.46 -2.16 2.04
H -0.50 -1.03 3.02
H -0.70 -2.42 -1.85
H -2.05 -3.30 -0.90
H -0.05 3.23 0.05
H 0.64 2.37 1.45
H -0.90 1.84 0.73
H 0.04 2.05 -2.26
H 0.82 0.46 -2.37
H -0.77 0.63 -1.62
H 0.80 -0.42 1.98
H 2.32 0.22 -0.74

Changing bonds at start, saddle and product (Å; atoms numbered as listed): C3-C5 1.52, 2.26, 3.66; N8-H19 1.01, 1.25, 2.60; C1-H19 3.15, 1.40, 1.09


CP1=CN=NC=P=1C#CCl → CP1=CN2N=CP=1=C=C2Cl (ring closure (ring of 6))

Reactant (Å):
C 1.17 -1.57 -1.07
P 0.33 -1.41 0.56
C 1.08 0.19 1.05
N 0.51 1.08 1.76
N -0.68 0.78 2.38
C -1.65 0.27 1.71
P -1.60 -0.48 0.01
C -1.09 0.91 -0.96
C -0.81 1.81 -1.71
Cl -0.41 3.05 -2.70
H 0.73 -2.40 -1.62
H 2.22 -1.79 -0.90
H 1.08 -0.66 -1.67
H 2.04 0.46 0.63
H -2.57 0.12 2.27

Transition state (Å), 1.34 eV above it:
C 1.24 -1.89 -0.92
P 0.34 -1.27 0.56
C 1.00 0.38 0.56
N 0.19 1.40 0.84
N -0.79 1.09 1.77
C -1.75 0.31 1.43
P -1.72 -0.54 -0.22
C -1.36 0.96 -1.03
C -0.53 1.87 -0.65
Cl 0.06 3.36 -1.14
H 0.84 -2.85 -1.20
H 2.29 -2.02 -0.65
H 1.17 -1.20 -1.77
H 1.87 0.63 -0.03
H -2.51 0.12 2.19

Product (Å), at 1.28 eV:
C 1.32 -1.97 -0.84
P 0.36 -1.24 0.55
C 0.98 0.40 0.46
N 0.12 1.42 0.71
N -0.81 1.10 1.73
C -1.78 0.33 1.40
P -1.78 -0.46 -0.30
C -1.41 1.06 -1.02
C -0.51 1.90 -0.55
Cl 0.00 3.45 -1.05
H 0.91 -2.96 -1.05
H 2.35 -2.09 -0.53
H 1.27 -1.37 -1.75
H 1.81 0.67 -0.19
H -2.50 0.10 2.18

Changing bonds at start, saddle and product (Å; atoms numbered as listed): N4-C9 3.79, 1.72, 1.49


C/C(O)=C/c1ccc(F)cc1 → CC(=O)/C=C1/C=CC(F)=CC1 ([1,5] hydrogen shift)

Reactant (Å):
C 0.75 0.18 -0.99
C 0.21 -0.52 -2.01
O -0.92 -1.27 -1.91
C 0.79 -0.59 -3.38
C 0.20 0.29 0.37
C 1.07 0.28 1.47
C 0.60 0.40 2.76
C -0.77 0.54 2.96
F -1.23 0.66 4.22
C -1.66 0.56 1.91
C -1.17 0.44 0.61
H 1.69 0.67 -1.19
H -1.20 -1.30 -0.99
H 1.02 -1.62 -3.64
H 1.70 0.00 -3.44
H 0.07 -0.22 -4.10
H 2.13 0.17 1.29
H 1.26 0.40 3.61
H -2.72 0.69 2.10
H -1.86 0.52 -0.22

Transition state (Å), 1.64 eV above it:
C 0.80 0.38 -1.07
C 0.09 -0.40 -2.00
O -1.12 -0.75 -1.82
C 0.80 -0.98 -3.19
C 0.26 0.55 0.21
C 1.10 0.68 1.36
C 0.59 0.54 2.61
C -0.79 0.28 2.80
F -1.21 0.12 4.07
C -1.66 0.24 1.77
C -1.17 0.38 0.42
H 1.86 0.53 -1.22
H -1.35 -0.50 -0.50
H 0.87 -2.06 -3.07
H 1.80 -0.56 -3.30
H 0.22 -0.78 -4.09
H 2.16 0.85 1.21
H 1.23 0.60 3.49
H -2.72 0.13 1.96
H -1.80 1.03 -0.20

Product (Å), at 0.84 eV:
C 0.79 -0.07 -0.96
C 0.06 -0.27 -2.22
O -1.16 -0.36 -2.27
C 0.91 -0.37 -3.46
C 0.22 0.05 0.27
C 1.09 0.27 1.41
C 0.60 0.41 2.66
C -0.83 0.35 2.89
F -1.21 0.51 4.17
C -1.71 0.15 1.92
C -1.27 -0.01 0.50
H 1.87 -0.00 -1.03
H -1.65 -0.96 0.10
H 1.57 -1.23 -3.39
H 1.54 0.52 -3.56
H 0.27 -0.47 -4.33
H 2.15 0.31 1.23
H 1.25 0.58 3.51
H -2.77 0.11 2.14
H -1.76 0.73 -0.14

Changing bonds at start, saddle and product (Å; atoms numbered as listed): O3-H13 0.96, 1.37, 2.49; C11-H13 2.37, 1.28, 1.09